Loss of ammonia, calculated barrier and reaction energy (electronic energies, gas phase; products apart; closed-shell steps only; from a machine-learned potential)

(barrier, reaction energy; eV)
CN(N)/C=C(\O)S → C/N=C/C(=O)S.N: 0.97 ± 0.02, -1.16 ± 0.02
C[SiH2]CC(N)CBr → C[SiH2]/C=C/CBr.N: 2.92 ± 0.02, 0.67 ± 0.02
CC(N)COC(=O)F → C=CCOC(=O)F.N: 3.19 ± 0.02, 0.84 ± 0.02
CN[C@]1(Cl)C[C@]1(C)N → CNC1(Cl)C=C1C.N: 4.34 ± 0.09, 1.65 ± 0.02
C[C@H]1C(=S)N(C)[C@H](C)[C@@H]1N → CC1=CC(C)N(C)C1=S.N: 2.70 ± 0.03, 0.40 ± 0.03
C=C(OC)C(C)(N)N → C=C(OC)C(C)=N.N: 2.42 ± 0.02, 0.51 ± 0.02
C[C@H](N)[Si@H](S)CO → C=C[SiH](S)CO.N: 3.12 ± 0.02, 0.58 ± 0.02
NCOCCN(N)CNN → N.N=CN(N)CCOCN: 3.11 ± 0.09, -1.01 ± 0.03
CC/C=N/C(N)(N)C(F)S → CC/C=N/C(=N)C(F)S.N: 2.80 ± 0.03, 0.68 ± 0.03
C[C@]1(N)CO[C@@H](O)O1 → CC(=O)COC=O.N: 1.24 ± 0.02, 0.27 ± 0.02
C[C@H](P)C[C@](C)(N)O → CC(=O)CC(C)P.N: 1.77 ± 0.02, 0.25 ± 0.02
C[C@H](CF)C[C@H](C)N → C/C=C/C(C)CF.N: 3.09 ± 0.02, 0.66 ± 0.02